Computed reactant, transition state and product (gas phase, no zero-point energy; from a machine-learned potential, ±0.7 kcal/mol)

N#CC[C@]1(Cl)C[C@H]2C[C@]21Br → C=CC/C(Br)=C(/Cl)CC#N

Start (Å)
N 3.10 -0.61 2.08
C 2.01 -0.30 1.86
C 0.62 0.11 1.62
C 0.31 0.51 0.19
Cl 1.47 1.76 -0.34
C -1.19 0.87 0.02
C -1.37 -0.34 -0.88
C -0.47 -0.20 -2.07
C 0.12 -0.65 -0.78
Br 1.01 -2.31 -0.62
H 0.41 0.96 2.27
H -0.04 -0.71 1.91
H -1.37 1.83 -0.46
H -1.72 0.82 0.97
H -2.19 -1.04 -0.85
H -0.55 -0.98 -2.81
H -0.23 0.79 -2.45

Saddle point (Å), 52.4 kcal/mol above the start
N 2.21 -1.51 2.51
C 1.40 -0.80 2.09
C 0.35 0.08 1.57
C 0.66 0.50 0.13
Cl 2.11 1.54 0.20
C -1.21 1.18 -0.26
C -1.54 -0.09 -0.73
C -0.61 -0.53 -1.81
C 0.64 -0.39 -0.99
Br 2.20 -1.22 -1.61
H 0.28 0.96 2.21
H -0.59 -0.47 1.61
H -0.90 1.93 -0.97
H -1.64 1.56 0.66
H -2.07 -0.82 -0.13
H -0.75 -1.55 -2.15
H -0.59 0.13 -2.68

Product (Å), -4.9 kcal/mol from the start
N 0.15 0.10 3.17
C 0.38 0.66 2.18
C 0.67 1.34 0.92
C 1.59 0.52 0.06
Cl 3.21 0.47 0.63
C -2.19 -0.73 0.03
C -1.05 -1.09 -0.55
C -0.26 -0.21 -1.48
C 1.18 -0.14 -1.03
Br 2.38 -1.20 -2.03
H 1.12 2.30 1.14
H -0.28 1.51 0.41
H -2.64 0.24 -0.16
H -2.71 -1.39 0.71
H -0.62 -2.06 -0.35
H -0.29 -0.60 -2.49
H -0.70 0.79 -1.51

Bond lengths, start to saddle to product (Å; atoms in order): C4-C6 1.56, 2.02, 3.98; C7-C9 1.53, 2.22, 2.47


CC(C)(CO)C1CNO1 → C=N.CC(C)(C=O)CO (retro-[2+2] cycloaddition)

Start (Å)
C 1.39 -1.30 0.67
C 0.24 -0.31 0.44
C -0.20 0.31 1.75
C -0.89 -1.11 -0.19
O -2.03 -0.28 -0.45
C 0.77 0.79 -0.48
C -0.16 1.89 -0.99
N -0.09 1.27 -2.34
O 0.97 0.35 -1.84
H 1.76 -1.68 -0.28
H 2.21 -0.80 1.19
H 1.06 -2.14 1.28
H 0.61 0.90 2.19
H -0.47 -0.46 2.47
H -1.06 0.96 1.62
H -1.17 -1.91 0.50
H -0.54 -1.56 -1.12
H -2.76 -0.85 -0.71
H 1.70 1.16 -0.06
H -1.16 1.93 -0.56
H 0.30 2.87 -1.00
H -0.90 0.65 -2.41

Saddle point (Å), 40.0 kcal/mol above the start
C 1.37 -1.30 0.73
C 0.23 -0.33 0.40
C -0.30 0.29 1.69
C -0.85 -1.15 -0.28
O -2.01 -0.35 -0.51
C 0.83 0.76 -0.50
C -0.08 1.90 -1.03
N -0.66 1.57 -2.31
O 1.37 0.26 -1.68
H 1.78 -1.75 -0.18
H 2.18 -0.77 1.23
H 1.03 -2.10 1.39
H 0.48 0.89 2.16
H -0.59 -0.49 2.39
H -1.17 0.92 1.51
H -1.10 -2.00 0.36
H -0.47 -1.54 -1.23
H -2.72 -0.92 -0.81
H 1.64 1.24 0.07
H -0.88 2.13 -0.32
H 0.53 2.79 -1.15
H -1.03 0.62 -2.23

Product (Å), -32.8 kcal/mol from the start
C 1.84 -1.57 1.06
C 0.70 -0.69 0.55
C 0.04 0.04 1.72
C -0.31 -1.55 -0.21
O -1.40 -0.80 -0.72
C 1.29 0.35 -0.36
C -1.62 2.55 -1.70
N -2.71 2.87 -2.26
O 0.99 0.52 -1.52
H 2.33 -2.10 0.25
H 2.59 -0.97 1.59
H 1.45 -2.31 1.76
H 0.74 0.72 2.20
H -0.29 -0.69 2.47
H -0.83 0.60 1.39
H -0.74 -2.29 0.48
H 0.20 -2.09 -1.01
H -1.05 -0.30 -1.46
H 2.07 0.99 0.11
H -1.55 2.01 -0.76
H -0.68 2.81 -2.19
H -3.50 2.56 -1.69

Bond lengths, start to saddle to product (Å; atoms in order): C6-C7 1.52, 1.54, 3.89; N8-O9 1.49, 2.50, 4.45